Computed reactions, easiest found (gas phase, electronic energies; products apart; closed-shell steps only; from a machine-learned potential)

Reactant: CONC(S)(C=O)OC
Product: CO[NH2+]C([S-])(C=O)OC
Barrier: 32.5 ± 0.6 kcal/mol
Reaction energy: 16.8 ± 0.6 kcal/mol

Reactant: CONC(S)(C=O)OC
Product: CO.CONC(=S)C=O
Barrier: 36.8 ± 0.6 kcal/mol
Reaction energy: 2.4 ± 0.6 kcal/mol

Reactant: CONC(S)(C=O)OC
Product: CO/N=C(\C=O)OC.S
Barrier: 45.3 ± 0.6 kcal/mol
Reaction energy: 5.3 ± 0.6 kcal/mol

Reactant: CONC(S)(C=O)OC
Product: COC(=N)S.COC=O
Barrier: 49.8 ± 0.6 kcal/mol
Reaction energy: -48.1 ± 0.6 kcal/mol

Reactant: CONC(S)(C=O)OC
Product: COC(C=O)(NS)OC
Barrier: 49.9 ± 0.7 kcal/mol
Reaction energy: -26.5 ± 0.6 kcal/mol

Reactant: CONC(S)(C=O)OC
Product: C=O.CON/C(S)=C\O
Barrier: 60.1 ± 0.6 kcal/mol
Reaction energy: 16.1 ± 0.6 kcal/mol

---

Reactant: C=C(CC(C)CC)OC
Product: C=C(C)OC.C=CCC
Barrier: 61.8 ± 0.4 kcal/mol
Reaction energy: 22.9 ± 0.4 kcal/mol

Reactant: C=C(CC(C)CC)OC
Product: C=CCC(C)CC.C=O
Barrier: 84.3 ± 0.4 kcal/mol
Reaction energy: 16.6 ± 0.4 kcal/mol

Reactant: C=C(CC(C)CC)OC
Product: C=C=CC(C)CC.CO
Barrier: 85.5 ± 0.4 kcal/mol
Reaction energy: 32.8 ± 0.4 kcal/mol

Reactant: C=C(CC(C)CC)OC
Product: C=C1CCC(C)C1.CO
Barrier: 101.7 ± 0.4 kcal/mol
Reaction energy: 5.2 ± 0.4 kcal/mol

---

Reactant: O=C1OC=CCO1
Product: C=CC=O.O=C=O
Barrier: 32.1 ± 0.3 kcal/mol
Reaction energy: -11.5 ± 0.3 kcal/mol

Reactant: O=C1OC=CCO1
Product: O=C/C=C\OC=O
Barrier: 74.9 ± 0.3 kcal/mol
Reaction energy: 8.3 ± 0.3 kcal/mol

Reactant: O=C1OC=CCO1
Product: OC1=[O+][CH-]C=CO1
Barrier: 98.5 ± 0.3 kcal/mol
Reaction energy: 69.0 ± 0.3 kcal/mol

Reactant: O=C1OC=CCO1
Product: C=C1COC(=O)O1
Barrier: 102.6 ± 0.3 kcal/mol
Reaction energy: -6.2 ± 0.3 kcal/mol

---

Reactant: CCOC#CCON
Product: C=C.NOCC=C=O
Barrier: 33.5 ± 0.6 kcal/mol
Reaction energy: -12.2 ± 0.6 kcal/mol

Reactant: CCOC#CCON
Product: CCOC#CC=O.N
Barrier: 66.7 ± 0.6 kcal/mol
Reaction energy: -34.6 ± 0.6 kcal/mol

---

Reactant: C[C@@]1(CS)CC[C@@H](N)S1
Product: CC(S)(CS)CCC=N
Barrier: 48.6 ± 0.6 kcal/mol
Reaction energy: 17.6 ± 0.6 kcal/mol

Reactant: C[C@@]1(CS)CC[C@@H](N)S1
Product: CC(S)(CS)C/C=C/N
Barrier: 54.2 ± 0.6 kcal/mol
Reaction energy: 17.3 ± 0.6 kcal/mol

Reactant: C[C@@]1(CS)CC[C@@H](N)S1
Product: C/C(=C\S)CCC(N)S
Barrier: 70.5 ± 0.7 kcal/mol
Reaction energy: 20.0 ± 0.6 kcal/mol

Reactant: C[C@@]1(CS)CC[C@@H](N)S1
Product: C=C(CS)CCC(N)S
Barrier: 70.7 ± 0.6 kcal/mol
Reaction energy: 22.1 ± 0.6 kcal/mol

Reactant: C[C@@]1(CS)CC[C@@H](N)S1
Product: C/C(=C/S)CCC(N)S
Barrier: 72.0 ± 0.7 kcal/mol
Reaction energy: 19.0 ± 0.6 kcal/mol

Reactant: C[C@@]1(CS)CC[C@@H](N)S1
Product: C/C(=C\CC(N)S)CS
Barrier: 76.1 ± 2.1 kcal/mol
Reaction energy: 20.9 ± 0.6 kcal/mol

Reactant: C[C@@]1(CS)CC[C@@H](N)S1
Product: CC[C@@]1(S)CC[C@@H](N)S1
Barrier: 89.3 ± 0.6 kcal/mol
Reaction energy: 1.6 ± 0.6 kcal/mol

---

Reactant: COC/N=C\CO
Product: C=NCCO.C=O
Barrier: 48.3 ± 0.5 kcal/mol
Reaction energy: 9.3 ± 0.5 kcal/mol

Reactant: COC/N=C\CO
Product: C=N/C=C/O.CO
Barrier: 64.3 ± 0.5 kcal/mol
Reaction energy: 11.1 ± 0.5 kcal/mol

Reactant: COC/N=C\CO
Product: C=NC(CO)OC
Barrier: 64.9 ± 0.5 kcal/mol
Reaction energy: -5.2 ± 0.5 kcal/mol

Reactant: COC/N=C\CO
Product: C=C/N=C\OC.O
Barrier: 69.8 ± 0.5 kcal/mol
Reaction energy: 1.7 ± 0.5 kcal/mol

Reactant: COC/N=C\CO
Product: COCNC1CO1
Barrier: 71.7 ± 0.5 kcal/mol
Reaction energy: 9.1 ± 0.5 kcal/mol

Reactant: COC/N=C\CO
Product: C=C=NCOC.O
Barrier: 79.5 ± 0.5 kcal/mol
Reaction energy: 13.2 ± 0.5 kcal/mol